Isomers by computed energy, eV (electronic energies, gas phase; best shapes found; from a machine-learned potential)

| isomer | energy |
|---|---|
| C=N/N=C(\C)C(C)(C)C(C)C | 0.00 |
| C/N=N/[C@@]1(C)C[C@@]1(C)C(C)C | 0.58 ± 0.03 |
| C=C(/N=N\C)C(C)(C)C(C)C | 0.77 ± 0.03 |

---

| isomer | energy |
|---|---|
| C=C(C)/C(Cl)=N/C | 0.00 |
| CN=C=C(C)CCl | 0.65 ± 0.02 |
| CN[C]/C(C)=C\Cl | 1.72 ± 0.02 |

---

| isomer | energy |
|---|---|
| C[C@@H]1SC[C@@]1(C)CBr | 0.00 |
| CSC(C)/C(C)=C/Br | 0.19 ± 0.02 |
| C/C=C(/C)C(Br)SC | 0.21 ± 0.02 |
| CSCC/C(C)=C/Br | 0.31 ± 0.02 |

---

| isomer | energy |
|---|---|
| CC(=O)CCC(=O)F | 0.00 |
| C=C(C)COC(=O)F | 0.64 ± 0.02 |
| CC1(OC(=O)F)CC1 | 0.90 ± 0.02 |

---

| isomer | energy |
|---|---|
| CC(=C/SN)/C=N/N=O | 0.00 |
| NS/C=C/C/C=N\N=O | 0.44 ± 0.03 |
| NS/C=C1/CC1/N=N\O | 0.85 ± 0.03 |

---

| isomer | energy |
|---|---|
| CC(=N)C#CC(C)N | 0.00 |
| CC(=N)/C=C1/NC1C | 0.16 ± 0.02 |
| C=C(N)C#CC(C)N | 0.17 ± 0.02 |
| CC(N)=C=C1CC1N | 1.01 ± 0.02 |

---

| isomer | energy |
|---|---|
| C[C@@]12C[C@@H]1C(=O)NSO2 | 0.00 |
| CC(=O)C/C=C(\O)N=S | 0.30 ± 0.09 |
| C[C@@]1(O)C[C@@H]1C(=O)N=S | 0.98 ± 0.09 |
| C=C(O)CC1C(=O)N1S | 1.21 ± 0.09 |
| C[C@@]12C[C@@H]1[C@@](O)(N=S)O2 | 1.95 ± 0.09 |

---

| isomer | energy |
|---|---|
| CC1=CCC(=O)CC1 | 0.00 |
| C=C1CCC(=O)CC1 | 0.10 ± 0.01 |
| C=C1CCC(=O)C1C | 0.20 ± 0.01 |
| CC1=CCC(O)=CC1 | 0.35 ± 0.01 |
| C=C1CC[C@@]2(O)C[C@@H]12 | 1.12 ± 0.01 |
| C=C(CC)C1CC1=O | 2.00 ± 0.01 |
| OC12C=C(CC1)CC2 | 3.74 ± 0.09 |

---

| isomer | energy |
|---|---|
| O=CO[C@@H]1CS[C@@H]1S | 0.00 |
| O[C@@H]1O[C@@H]2CS[C@@H]2S1 | 0.12 ± 0.03 |
| O=CS[C@H]1SC[C@H]1O | 0.15 ± 0.03 |
| OC(O)SC1C=CS1 | 0.88 ± 0.03 |
| C=COC(O)SC=S | 0.98 ± 0.03 |

---

| isomer | energy |
|---|---|
| O=C1C=NC=N1 | 0.00 |
| [C-]#[N+]C(=O)C=N | 0.81 ± 0.02 |
| [C-]#[N+]C(O)=C=N | 1.95 ± 0.02 |